Calculated reaction energies (electronic energies, gas phase; reactants and products apart; closed-shell steps only)

C/C(O)=C(\[NH2:1])[CH2:2]C(C)(C)C>>C/C(O)=C(\[NH3+:1])[CH-:2]C(C)(C)C
broken C2–H3; formed N1–H3
ΔE = 2.98 ± 0.03 eV

CC(C)(C)C/C(N)=[C:2](/[CH3:1])[OH:3]>>CC(C)(C)CC(N)=[C:2]=[CH2:1].[OH2:3]
broken C1–H4, C2–O3; formed O3–H4
ΔE = 1.22 ± 0.03 eV

CC(C)(C)C/C(N)=[C:2](/[CH3:1])[OH:3]>>CC(C)(C)CC(N)=[C:2]=[O:3].[CH4:1]
broken C1–C2, O3–H4; formed C1–H4
ΔE = 0.90 ± 0.03 eV

C/C(O)=[C:1](\[NH2:2])[CH2:3]C(C)(C)C>>CC(C)(C)[CH3:3].CC(O)=[C:1]=[NH:2]
broken C1–C3, N2–H4; formed C3–H4
ΔE = 1.47 ± 0.03 eV

---

CC1=[C:2]2P[C:3]12C.CN1CC12C[NH:1]2>>CC1=[C:3](C)P[C@@H:2]1[N:1]1C[C@@]12CN2C
broken N1–H4, C2–C3; formed N1–C2, H4–C2
ΔE = -2.81 ± 0.04 eV

---

ClC1=C2NCC[C@H:3]2[C@H:2]([OH:1])C1>>ClC1=C2NCC[C:3]2=[CH:2]C1.[OH2:1]
broken O1–C2, C3–H4; formed O1–H4
ΔE = 0.43 ± 0.03 eV

ClC1=C2NCC[C@H]2[C@H:2]([OH:1])[CH2:3]1>>Cl/C(=C1\NCCC1[CH:2]=[O:1])[CH3:3]
broken O1–H4, C2–C3; formed C3–H4
ΔE = 0.00 ± 0.03 eV

ClC1=C2NCC[C@H:3]2[C@H:2]([OH:1])C1>>Cl/C(C[CH:2]=[O:1])=C1\NCC[CH2:3]1
broken O1–H4, C2–C3; formed C3–H4
ΔE = 0.06 ± 0.03 eV

O[C@@H]1[CH2:1]C(Cl)=C2NC[CH2:2][C@H:3]21>>OC1[CH:1]=C(Cl)C(NC[CH3:2])=[CH:3]1
broken C1–H4, C2–C3; formed C2–H4
ΔE = 0.49 ± 0.03 eV

---

CC(C)[C:1]1=C[CH2:2][CH2:3][CH2:4]C1>>CC(C)[CH:1](C=[CH2:2])C[CH:4]=[CH2:3]
broken C2–C3, C4–H5; formed C1–H5
ΔE = 1.09 ± 0.02 eV

CC(C)C1=[CH:1][CH2:2][CH2:3]CC1>>CC(C)C(CC[CH:3]=[CH2:2])=[CH2:1]
broken C1–C2, C3–H4; formed C1–H4
ΔE = 1.01 ± 0.02 eV

---

CC[C@@H](CCl)[C@@H]([NH2:1])[SH:2]>>CC[C@@H](CCl)[C@@H]([NH3+:1])[S-:2]
broken S2–H3; formed N1–H3
ΔE = 0.78 ± 0.02 eV

CC[C@@H](CCl)[C@@H:1]([NH2:2])[SH:3]>>CCC(CCl)[CH:1]=[NH:2].[SH2:3]
broken C1–S3, N2–H4; formed S3–H4
ΔE = 0.68 ± 0.02 eV

CC[C@@H:1](CCl)[C@@H:2](N)[SH:3]>>CC/[C:1](CCl)=[CH:2]\N.[SH2:3]
broken C1–H4, C2–S3; formed S3–H4
ΔE = 0.68 ± 0.02 eV

CC[C@H:1]([C@@H](N)S)[CH2:2][Cl:3]>>CC[C:1](C(N)S)=[CH2:2].[ClH:3]
broken C1–H4, C2–Cl3; formed Cl3–H4
ΔE = 0.75 ± 0.02 eV

CC[C@@H:1](CCl)[C@H:2](S)[NH2:3]>>CC/[C:1](CCl)=[CH:2]/S.[NH3:3]
broken C1–H4, C2–N3; formed N3–H4
ΔE = 0.62 ± 0.02 eV

---

C=CC#CC1=C2[C@H:1](C)[C@@H:2]12>>C=CC#CC1=[CH:2]C/1=[CH:1]/C
broken C1–C2
ΔE = -0.81 ± 0.02 eV

C=C[C:1]#CC1=C2[C@H]1[C@H:2]2C>>C=C[CH:1]=C=C1C2=[C:2](C)C12
broken C2–H3; formed C1–H3
ΔE = 0.20 ± 0.02 eV

C=C[C:1]#[C:2]C1=[C:3]2[C@H](C)[C@@H:4]12>>C=C[C:1]1=[C:2]2C3=[CH:4][C@@H](C)[C@@:3]312
broken C3–C4; formed C1–C3, C2–C3
ΔE = 1.92 ± 0.02 eV

C=C[C:1]#CC1=C2[C@H](C)[C@@H:2]12>>C=C[CH:1]=C=C1C2=[C:2]1C2C
broken C2–H3; formed C1–H3
ΔE = 1.28 ± 0.02 eV

---

CC[CH2:1][O:2][C:3](F)(C=[NH:4])CC>>CC/[C:3](F)=C/[NH2:4].CC[CH:1]=[O:2]
broken C1–H5, O2–C3; formed N4–H5
ΔE = 0.51 ± 0.03 eV

CCC[O:1][C:2](F)(CC)[CH:3]=N>>CCC[OH:1].CC[C:2](F)=[C:3]=N
broken O1–C2, C3–H4; formed O1–H4
ΔE = 1.67 ± 0.03 eV

CCC(F)(O[CH2:1]CC)[CH:2]=[NH:3]>>CC[C@@]1(F)O[C@H:1](CC)[C@H:2]1[NH2:3]
broken C1–H4; formed C1–C2, N3–H4
ΔE = -0.15 ± 0.03 eV

CCCO[C:1](F)([CH:2]=N)[CH2:3]C>>CCCO/[C:1](F)=[CH:3]/C.N=[CH2:2]
broken C1–C2, C3–H4; formed C2–H4
ΔE = 1.41 ± 0.03 eV

---

FC#C[C:1]1([O:2][PH2:3])C[O:4]1>>FC#C[C:1](C[O:4][PH2:3])=[O:2]
broken C1–O4, O2–P3; formed P3–O4
ΔE = -0.91 ± 0.02 eV

FC#C[C:1]1(O[PH2:2])C[O:3]1>>FC#C[C-:1](C[OH:3])[O+]=[PH:2]
broken C1–O3, P2–H4; formed O3–H4
ΔE = 0.54 ± 0.09 eV

FC#[C:1][C:2]1(OP)C[O:3]1>>F[C][C:1]1=[C:2](OP)C[O:3]1
broken C2–O3; formed C1–O3
ΔE = 0.87 ± 0.02 eV

FC#C[C:1]1(OP)[CH2:2][O:3]1>>FC#C[CH:1](OP)[CH:2]=[O:3]
broken C1–O3, C2–H4; formed C1–H4
ΔE = -0.74 ± 0.03 eV

F[C:1]#C[C:2]1([O:3]P)CO1>>F[C:1](=C=[C:2]1CO1)[O:3]P
broken C2–O3; formed C1–O3
ΔE = -0.47 ± 0.02 eV

F[C:1]#C[C:2]1(OP)[CH2:3][O:4]1>>F[CH:1]=C=[C:2](OP)[CH:3]=[O:4]
broken C2–O4, C3–H5; formed C1–H5
ΔE = -1.60 ± 0.02 eV